Substituent effects on [R]C(N)(O)CCN (loss of water), calculated (gas phase, no zero-point energy; products apart; closed-shell steps only; lowest routes found; machine-learned potential, ±3 kJ/mol)

R = methylsulfonyl: CS(=O)(=O)C(N)(O)CCN → CS(=O)(=O)C(=N)CCN.O

| R | barrier relative to R = H (kJ/mol) | reaction energy (kJ/mol) |
|---|---|---|
| methoxymethyl | -7 | 62 |
| propynyl | -4 | 36 |
| 2-furyl | 0 | 47 |
| H | 0 | 63 |
| phenyl | 2 | 43 |
| methylsulfonyl | 36 | 79 |
(R = H: 227 kJ/mol)